Addition, calculated reaction energy and barrier (electronic energies, gas phase; relative to separate molecules; closed-shell steps only)

reaction energy, barrier in kJ/mol
- CC(C)(C)C=O.CO → COC(O)C(C)(C)C: -59 ± 1, 127 ± 1
- C=CO.Nc1ccco1 → NC1(CC=O)CC=CO1: -78 ± 3, 133 ± 3
- C=CCC=O.O → C=CCC(O)O: -53 ± 1, 143 ± 1
- C=CO.O=CCl → C=COC(O)Cl: -29 ± 2, 164 ± 2
- C/N=C(\O)S.C=C1CC=NC1 → C=C1C=N[C@@H]([C@@](O)(S)NC)C1: -80 ± 3, 166 ± 3
- C=P.CC(=O)NC=O → C=POCNC(C)=O: -76 ± 2, 201 ± 2
- CSC=O.c1cc[nH]c1 → CSC(=O)C1C=CCN1: -4 ± 3, 213 ± 3
- F.O=Cc1ccccc1 → O=CC1=CC=CC(F)C1: +79 ± 3, 271 ± 3
- CCC=O.Oc1ccccc1 → C[C@@H](C=O)[C@@H]1C=CCC(O)=C1: +49 ± 2, 287 ± 2
- C=O.CS → OCCS: -86 ± 1, 313 ± 1